Computed reactions, easiest found (electronic energies, gas phase; relative to separate molecules; products apart, ions in contact; closed-shell steps only)

Reactions of CC(C)C(O)C(=O)CS(C)=O
  [CH2-][S+](O)CC(=O)C(O)C(C)C   ΔE +31.0 ± 0.8 kcal/mol, Ea = 53.3 ± 0.8 kcal/mol  ([1,3] hydrogen shift)
  CC(C)C(O)/C([O-])=C\[S+](C)O   ΔE +21.0 ± 0.8 kcal/mol, Ea = 56.4 ± 0.8 kcal/mol  ([1,3] hydrogen shift)
  [CH2-][S+]1CC(O)(C(O)C(C)C)O1   ΔE +32.0 ± 0.8 kcal/mol, Ea = 58.6 ± 0.8 kcal/mol
  CC(C)C(O)/C(O)=C/S(C)=O   ΔE +8.3 ± 0.8 kcal/mol, Ea = 63.6 ± 0.8 kcal/mol  ([1,3] hydrogen shift)
  CC(C)C(O)/C(O)=C\S(C)=O   ΔE +13.8 ± 0.8 kcal/mol, Ea = 67.0 ± 0.8 kcal/mol  ([1,3] hydrogen shift)
  CC(C)C(O)=C=O.[CH2-][S+](C)O   ΔE +69.9 ± 0.8 kcal/mol, Ea = 76.8 ± 0.8 kcal/mol
  COC(C(=O)CSO)C(C)C   ΔE +8.5 ± 0.8 kcal/mol, Ea = 80.5 ± 0.8 kcal/mol


Reactions of CC(=O)C(O)Cc1ccccc1
  CC(=O)[C@@H]1CC2=CC=CC[C@@H]2O1   ΔE +27.3 ± 0.5 kcal/mol, Ea = 87.0 ± 0.5 kcal/mol
  CC(=O)C=O.Cc1ccccc1   ΔE +20.1 ± 0.5 kcal/mol, Ea = 93.2 ± 0.5 kcal/mol
  CC=O.O=CCc1ccccc1   ΔE +22.0 ± 0.5 kcal/mol, Ea = 97.5 ± 0.5 kcal/mol  (loss of acetaldehyde)


Reactions of C=C(F)NO.CC(=O)/C=C\S
  C/C(F)=[NH+]\[O-].C/C(O)=C/C=S   ΔE -1.9 ± 0.8 kcal/mol, Ea = 12.6 ± 0.8 kcal/mol
  C/C(F)=[NH+]\O.CC(=O)/C=C\[S-]   ΔE +8.3 ± 0.8 kcal/mol, Ea = 14.4 ± 0.8 kcal/mol  (hydrogen transfer between molecules)


Reactions of CP(C)CC(=O)C(O)C(=O)O
  CP(C)C/C(O)=C\O.O=C=O   ΔE +8.8 ± 0.8 kcal/mol, Ea = 24.6 ± 0.8 kcal/mol  (loss of carbon dioxide)
  CP(C)C[C@@]1(O)O[C@@H]1C(=O)O   ΔE +17.6 ± 0.8 kcal/mol, Ea = 55.2 ± 0.8 kcal/mol
  CP(C)/C=C(\O)C(O)C(=O)O   ΔE +11.0 ± 0.8 kcal/mol, Ea = 73.0 ± 0.8 kcal/mol  ([1,3] hydrogen shift)
  CP(C)CC(=O)C(O)=C=O.O   ΔE +37.7 ± 0.8 kcal/mol, Ea = 74.2 ± 0.8 kcal/mol  (loss of water)


Reactions of CC1(C=N)NC=CS1
  C/C(C=N)=[NH+]\C=C/[S-]   ΔE +11.5 ± 0.6 kcal/mol, Ea = 26.8 ± 0.6 kcal/mol  (ring opening)
  CC1=NC=CSC1N   ΔE -7.4 ± 0.6 kcal/mol, Ea = 30.7 ± 0.6 kcal/mol
  C/C(C=N)=[NH+]/C=C\[S-]   ΔE +14.9 ± 0.6 kcal/mol, Ea = 32.3 ± 0.6 kcal/mol  (ring opening)
  CC(=C=N)NCC=S   ΔE +33.5 ± 0.6 kcal/mol, Ea = 61.6 ± 0.6 kcal/mol
  C[C@@]12CN[C@@H](C=N1)S2   ΔE -0.4 ± 0.6 kcal/mol, Ea = 68.1 ± 0.6 kcal/mol


Reactions of CC/C(=N/C)SN=O
  C=NC(=S)CC.N=O   ΔE +27.2 ± 2.1 kcal/mol, Ea = 40.9 ± 0.7 kcal/mol
  C=NC1(CC)SN1O   ΔE +10.4 ± 0.6 kcal/mol, Ea = 43.3 ± 0.6 kcal/mol
  C/C=C(/NC)SN=O   ΔE +4.2 ± 0.6 kcal/mol, Ea = 64.4 ± 0.6 kcal/mol  ([1,3] hydrogen shift)